Calculated reactions, lowest barriers found (electronic energies, gas phase; reactants and products apart; closed-shell steps only; machine-learned potential)

{
  "reactant": "ClCC1C=N1.O=C(O)C1=NC1",
  "reactions_kcal_mol": [
    {
      "product": "O=C(O)C1(N2C=C2CCl)CN1",
      "barrier": 24.4,
      "reaction_energy": -4.9,
      "error": 0.8,
      "type": "addition"
    },
    {
      "product": "O[C@@H](O[C@@H]1N=C1CCl)C1=NC1",
      "barrier": 40.9,
      "reaction_energy": 2.0,
      "error": 0.8,
      "type": "addition"
    }
  ]
}

---

{
  "reactant": "C[C@@H](N)[C@@](C)(O)N(N)CN",
  "reactions_kcal_mol": [
    {
      "product": "CC(=O)C(C)N.NCNN",
      "barrier": 78.2,
      "reaction_energy": 15.8,
      "error": 0.7
    },
    {
      "product": "C.CC(N)C(=O)N(N)CN",
      "barrier": 86.4,
      "reaction_energy": -1.8,
      "error": 0.8,
      "type": "loss of methane"
    },
    {
      "product": "C/C(N)=C(/C)O.NCNN",
      "barrier": 88.1,
      "reaction_energy": 26.7,
      "error": 0.7
    }
  ]
}

---

{
  "reactant": "C/C=C/[C@@](O)(Cl)[C@H](C)CC",
  "reactions_kcal_mol": [
    {
      "product": "C/C=C/C(=O)C(C)CC.Cl",
      "barrier": 27.6,
      "reaction_energy": 5.1,
      "error": 0.7,
      "type": "loss of hydrogen chloride"
    },
    {
      "product": "C=CCC.CC/C=C(\\O)Cl",
      "barrier": 65.2,
      "reaction_energy": 28.3,
      "error": 0.7
    },
    {
      "product": "C=C/C=C(/Cl)C(C)CC.O",
      "barrier": 92.1,
      "reaction_energy": 14.5,
      "error": 0.8,
      "type": "loss of water"
    },
    {
      "product": "C[C@@H]1[C@@H](C)[C@](O)(Cl)C[C@@H]1C",
      "barrier": 101.2,
      "reaction_energy": -16.8,
      "error": 0.7
    }
  ]
}

---

{
  "reactant": "CC1N=CC(B(O)CO)=CN1",
  "reactions_kcal_mol": [
    {
      "product": "C/C=N\\C=C(/C=N)B(O)CO",
      "barrier": 28.8,
      "reaction_energy": 17.4,
      "error": 0.8,
      "type": "ring opening"
    },
    {
      "product": "CC1=N[C@@H]2[C@H](N1)[C@H]2B(O)CO",
      "barrier": 54.2,
      "reaction_energy": 14.1,
      "error": 0.8
    },
    {
      "product": "CC1=NC=C(B(O)CO)CN1",
      "barrier": 58.2,
      "reaction_energy": -3.5,
      "error": 0.8,
      "type": "[1,5] hydrogen shift"
    },
    {
      "product": "C[C@@H]1N=C[C@@H]2B(O)CO[C@H]2N1",
      "barrier": 62.5,
      "reaction_energy": 15.9,
      "error": 0.8
    },
    {
      "product": "C[C@@H]1NC=C2B(O)CO[C@H]2N1",
      "barrier": 67.7,
      "reaction_energy": 7.5,
      "error": 0.8
    }
  ]
}

---

{
  "reactant": "CP(C)(=O)CB(O)O",
  "reactions_kcal_mol": [
    {
      "product": "CP(C)(O)=CB(O)O",
      "barrier": 57.9,
      "reaction_energy": 28.3,
      "error": 0.6,
      "type": "[1,3] hydrogen shift"
    },
    {
      "product": "C=P(C)(O)CB(O)O",
      "barrier": 59.8,
      "reaction_energy": 41.0,
      "error": 0.6,
      "type": "[1,3] hydrogen shift"
    }
  ]
}

---

{
  "reactant": "CON1C[C@@](C)(Br)[C@H]1Cl",
  "reactions_kcal_mol": [
    {
      "product": "CC1(Br)CN=C1Cl.CO",
      "barrier": 61.3,
      "reaction_energy": -17.3,
      "error": 0.6,
      "type": "loss of methanol"
    }
  ]
}

---

{
  "reactant": "CC(O)/N=C(/NO)ON",
  "reactions_kcal_mol": [
    {
      "product": "CC=O.N=C(NO)ON",
      "barrier": 49.6,
      "reaction_energy": 9.7,
      "error": 0.6,
      "type": "loss of acetaldehyde"
    },
    {
      "product": "C/C(O)=N/C(NO)ON",
      "barrier": 90.1,
      "reaction_energy": -4.9,
      "error": 2.1
    }
  ]
}

---

{
  "reactant": "CCP(C)(C)=O",
  "reactions_kcal_mol": [
    {
      "product": "C=P(C)(O)CC",
      "barrier": 57.2,
      "reaction_energy": 36.4,
      "error": 0.4,
      "type": "[1,3] hydrogen shift"
    },
    {
      "product": "CC=P(C)(C)O",
      "barrier": 59.6,
      "reaction_energy": 39.2,
      "error": 0.4,
      "type": "[1,3] hydrogen shift"
    },
    {
      "product": "CP1(C)(O)CC1",
      "barrier": 68.2,
      "reaction_energy": 63.3,
      "error": 0.4
    },
    {
      "product": "C=[P+](C)[O-].CC",
      "barrier": 95.0,
      "reaction_energy": 44.4,
      "error": 0.4,
      "type": "loss of ethane"
    },
    {
      "product": "C.C=[P+]([O-])CC",
      "barrier": 96.3,
      "reaction_energy": 43.2,
      "error": 0.4,
      "type": "loss of methane"
    },
    {
      "product": "C=P(C)(C)OC",
      "barrier": 97.1,
      "reaction_energy": 47.8,
      "error": 0.5,
      "type": "[1,3] shift of a group"
    },
    {
      "product": "C.C/C=[P+](/C)[O-]",
      "barrier": 97.1,
      "reaction_energy": 41.6,
      "error": 0.4,
      "type": "loss of methane"
    }
  ]
}